Lowest calculated barriers found (gas phase, no zero-point energy; products apart; ±0.6 kcal/mol)

{
 "reactant": "CC[C@@](Cl)(CN)[C@H](C)N",
 "reactions_kcal_mol": [
  {
   "product": "C/C=C(\\CN)C(C)N.Cl",
   "barrier": 47,
   "reaction_energy": 20,
   "type": "loss of hydrogen chloride"
  },
  {
   "product": "CC/C(CN)=C(\\C)N.Cl",
   "barrier": 50,
   "reaction_energy": 14,
   "type": "loss of hydrogen chloride"
  },
  {
   "product": "C=CC(Cl)(CC)CN.N",
   "barrier": 73,
   "reaction_energy": 17,
   "type": "loss of ammonia"
  },
  {
   "product": "CC=N.CCC(Cl)CN",
   "barrier": 103,
   "reaction_energy": 18
  },
  {
   "product": "CCC(Cl)(CN)CCN",
   "barrier": 121,
   "reaction_energy": 1
  }
 ]
}